Calculated reaction energies (gas phase, electronic energies; reactants and products apart; closed-shell steps only; from a machine-learned potential)

**C[C@]12CSC[C@@]1(N)C2**
1. CC1(C)CSCC1=N; reaction energy -12.9 ± 0.6 kcal/mol
2. CC1(C)CSC=C1N; reaction energy -10.8 ± 0.6 kcal/mol
3. CSCC1(C)CC1=N; reaction energy 26.7 ± 0.6 kcal/mol
**BC1=C(C)[C@H]([C@@H](C)CC)O1**
1. CCC(C)/C=C(\C)C1=[O+][BH2-]1; reaction energy -16.1 ± 0.7 kcal/mol  ([1,4] shift of a group)
2. [BH2-]=C1[O+]=C([C@@H](C)CC)[C@H]1C; reaction energy 26.9 ± 0.7 kcal/mol  ([1,2] hydrogen shift)
3. CC[C@H](C)[C@@H]1OBC=C1C; reaction energy -72.4 ± 0.7 kcal/mol
**CCC(C)OCC(C)=O**
1. CCC(C)O/C=C(\C)O; reaction energy 10.4 ± 0.4 kcal/mol  ([1,3] hydrogen shift)
2. C=C(O)COC(C)CC; reaction energy 10.1 ± 0.4 kcal/mol  ([1,3] hydrogen shift)
3. C.CCC(C)OC=C=O; reaction energy 34.6 ± 0.4 kcal/mol  (loss of methane)
**CN[C@]1(F)B(N)O[C@@H]1C**
1. C/N=C1\B(N)OC1C.F; reaction energy 11.3 ± 0.6 kcal/mol  (loss of hydrogen fluoride)
2. C/C=C(/F)NC.NB=O; reaction energy 12.4 ± 0.6 kcal/mol  (retro-[2+2] cycloaddition)
3. CN[C@](F)(B=N)[C@@H](C)O; reaction energy 41.2 ± 0.6 kcal/mol
4. CN[C@@H](F)[C@@H](C)OB=N; reaction energy 21.6 ± 0.6 kcal/mol
**C/C=C(\F)C(C)(C)OC[SiH3]**
1. C[C@H]1[SiH2]COC(C)(C)[C@@H]1F; reaction energy -24.7 ± 0.7 kcal/mol
2. C/C=C(\F)C(C)(C)O[SiH2]C; reaction energy -47.2 ± 0.7 kcal/mol
3. CCC1(F)[SiH2]COC1(C)C; reaction energy -18.8 ± 0.7 kcal/mol
**C=C1OC(=O)[C@H]2O[C@@H]1S2**
1. C=C(C=O)OC(=O)C=S; reaction energy -1.1 ± 0.7 kcal/mol
2. C=C(C=S)OC(=O)C=O; reaction energy -2.4 ± 0.7 kcal/mol
3. C=C1OC(O)=C2OC1S2; reaction energy 60.8 ± 0.6 kcal/mol  ([1,3] hydrogen shift)
**CC/C(CC(C)C)=N\C**
1. C=C(CC)NC.C=CC; reaction energy 26.4 ± 0.6 kcal/mol  (loss of propene)
2. CC/C(=C/C(C)C)NC; reaction energy 4.9 ± 0.6 kcal/mol  ([1,3] hydrogen shift)
3. C=C(C)CC(CC)NC; reaction energy 7.2 ± 0.6 kcal/mol
4. C.C=NC(=C)CC(C)C; reaction energy 20.0 ± 0.6 kcal/mol  (loss of methane)
**C#CC(CF)=C1CC1**
1. C=C1CC=C=C1CF; reaction energy 11.8 ± 2.1 kcal/mol  ([1,5] shift of a group)
2. C=C=C(CF)C1=CC1; reaction energy 12.4 ± 0.6 kcal/mol  ([1,5] hydrogen shift)
3. C#CC(=C)C1=CC1.F; reaction energy 23.1 ± 0.6 kcal/mol  (loss of hydrogen fluoride)
4. FCC=C=C=C1CC1; reaction energy 7.6 ± 0.6 kcal/mol  ([1,3] shift of a group)
**O=C1C=C2C=C(CS)C1C2**
1. O=C=CC1=CC(CS)=CC1; reaction energy -53.4 ± 0.7 kcal/mol  (ring opening)
2. C=C1[C@H]2C(=O)C=C(CS)[C@@H]12; reaction energy -37.8 ± 0.7 kcal/mol
3. O=C1CC2=C[C@]3(CS3)[C@@H]1C2; reaction energy -12.4 ± 0.7 kcal/mol
4. O=C1CC2=CC1C(CS)=C2; reaction energy 6.3 ± 0.7 kcal/mol  ([1,3] hydrogen shift)
5. OC1=CC2=C/C(=C\S)C1C2; reaction energy 11.5 ± 0.7 kcal/mol  ([1,7] hydrogen shift)
6. O=C1CC2=C/C(=C\S)C1C2; reaction energy -14.9 ± 0.7 kcal/mol  ([1,5] hydrogen shift)
7. OC1=C[C@]23C=C(CS)[C@]12C3; reaction energy 19.5 ± 0.7 kcal/mol
**OP1CCC1.O[C@H]1C[C@@]1(O)S**
1. CCCP(O)O[C@@]1(S)C[C@@H]1O; reaction energy -36.8 ± 0.8 kcal/mol
2. CCCP=O.O[C@H]1C[C@@]1(O)S; reaction energy -0.4 ± 0.8 kcal/mol
**CC[C@]1(O)O[C@H]1SC**
1. CCC(=O)C(O)SC; reaction energy -19.0 ± 0.6 kcal/mol
**CO[C@H](O)[C@H](C)[C@H](C)Cl**
1. CO.C[C@@H](C=O)[C@H](C)Cl; reaction energy 16.1 ± 0.6 kcal/mol  (loss of methanol)